Isomers by computed energy, kcal/mol (electronic energies, gas phase; best shapes found; from a machine-learned potential)

C=C1CCN=CC1=S  0.0
C=C1CCN=C=C1S  40.0 ± 0.6
CC1=C([S-])C#[N+]CC1  50.2 ± 0.6

---

CC1=CC(=O)C=C1C  0.0
CC1=CC(=C=O)C1C  33.4 ± 0.4
CC1=C(C)[C@H]2C(=O)[C@@H]12  52.0 ± 0.3
CC1=C[C@H]2C(=O)[C@@]12C  52.7 ± 0.3

---

O=C/C(Cl)=C1\N=CCN1  0.0
O=C=C(Cl)C1=NCCN1  10.4 ± 0.6
C/C=N\C(=N)C(Cl)=C=O  19.0 ± 0.6
O=C1C(Cl)=C2NCCN12  22.3 ± 0.6

---

CC[C@H](C)[C@@](C)(N)OC=O  0.0
CC[C@@H]1C[C@@H](O)O[C@]1(C)N  2.3 ± 0.7
CC[C@H](CC=O)[C@@](C)(N)O  11.2 ± 0.7